Easiest reactions found, calculated (electronic energies, gas phase; products apart)

NC1C[O+]1[BH2-]O
* NC1CO[BH2-][OH+]1, activation energy 4.3 ± 0.5 kcal/mol; energy change -16.4 ± 0.4 kcal/mol  ([1,3] shift of a group)
* NCCOBO, activation energy 14.1 ± 0.4 kcal/mol; energy change -65.0 ± 0.4 kcal/mol
* NC1C[OH+][BH2-]O1, activation energy 34.6 ± 0.4 kcal/mol; energy change -15.5 ± 0.4 kcal/mol  ([1,3] shift of a group)
* C=CN.OBO, activation energy 39.4 ± 0.6 kcal/mol; energy change -54.5 ± 0.4 kcal/mol


C=NC(CC)OC(C)(C)[SiH2]C
* C=N[C@@H](CC)O[Si@@H](C)C(C)C, activation energy 54.2 ± 0.8 kcal/mol; energy change -42.8 ± 0.8 kcal/mol
* C/N=C/OC(C)(C)[SiH2]C.C=C, activation energy 57.3 ± 0.8 kcal/mol; energy change +15.2 ± 0.8 kcal/mol  (loss of ethylene)
* C=NC(O)CC.C[SiH]=C(C)C, activation energy 70.3 ± 0.8 kcal/mol; energy change +32.2 ± 0.8 kcal/mol
* CCC1NCC[SiH2]C(C)(C)O1, activation energy 74.9 ± 2.1 kcal/mol; energy change -13.2 ± 0.8 kcal/mol
* C=NC(=O)CC.C[SiH2]C(C)C, activation energy 80.2 ± 2.1 kcal/mol; energy change -4.0 ± 0.8 kcal/mol
* C#N.CC[CH-][OH+]C(C)(C)[SiH2]C, activation energy 103.5 ± 0.9 kcal/mol; energy change +90.1 ± 0.8 kcal/mol  (loss of hydrogen cyanide)